Computed reactions, easiest found (gas phase, electronic energies; products apart; machine-learned potential, ±3 kJ/mol)

# CC(C)(C)OC(N)CN

| product | barrier (kJ/mol) | reaction energy (kJ/mol) | kind |
|---|---|---|---|
| CC(C)(C)O.N=CCN | 214 | 63 |  |
| CC(C)(C)O.N/C=C\N | 228 | 58 |  |
| C=C(C)C.NCC(N)O | 289 | 63 |  |
| CC(C)(C)OC=N.[CH2-][NH3+] | 301 | 331 |  |
| CC(C)(C)NCC(N)O | 365 | -15 |  |


# C#CCC([SiH3])=S

| product | barrier (kJ/mol) | reaction energy (kJ/mol) | kind |
|---|---|---|---|
| C=C1CC(=S)[SiH2]1 | 213 | -69 |  |
| C#C/C=C(\[SiH3])S | 221 | -19 | [1,3] hydrogen shift |
| C#CCC(=[SiH2])S | 228 | 79 | [1,3] hydrogen shift |